Lowest calculated barriers found (gas phase, no zero-point energy; relative to separate molecules; closed-shell steps only; from a machine-learned potential, ±3 kJ/mol)

Start: N=C=C1COC1.OOCP

| product | barrier (kJ/mol) | reaction energy (kJ/mol) | kind |
|---|---|---|---|
| N=CC1(PCOO)COC1 | 208 | -168 | addition |